Lowest calculated barriers found (gas phase, electronic energies; products apart; ±0.6 kcal/mol)

From C=CCn1cccc1
→ C=CCC1C=CN=C1: Ea = 52.7 kcal/mol   energy change +13.7 kcal/mol  ([3,3] sigmatropic shift)
→ C=CCC1C=CC=N1: Ea = 57.0 kcal/mol   energy change +10.0 kcal/mol  ([1,5] shift of a group)
→ C1=CC2C=CCN2C1: Ea = 71.1 kcal/mol   energy change +11.8 kcal/mol
→ C=C[CH-][N+]1=CC=CC1: Ea = 88.1 kcal/mol   energy change +37.6 kcal/mol  ([1,3] hydrogen shift)
→ C1=CN2CC=CC2C1: Ea = 94.8 kcal/mol   energy change +6.8 kcal/mol
→ C=C=C.c1cc[nH]c1: Ea = 98.2 kcal/mol   energy change +31.1 kcal/mol
→ CC1CN2C=CC=C12: Ea = 106.5 kcal/mol   energy change +13.4 kcal/mol
→ c1cc2n(c1)CCC2: Ea = 111.0 kcal/mol   energy change -17.0 kcal/mol

* * *

From COc1ccc(CC(O)O)cc1
→ COc1ccc(CC=O)cc1.O: Ea = 46.4 kcal/mol   energy change +12.2 kcal/mol  (loss of water)
→ COC1=CC=C2C[C@H](O)O[C@@H]2C1: Ea = 80.7 kcal/mol   energy change +23.1 kcal/mol
→ COc1ccc(C)cc1.O=CO: Ea = 81.8 kcal/mol   energy change +2.6 kcal/mol  (loss of formic acid)
→ COC1C=CC(=CC(O)O)C=C1: Ea = 103.9 kcal/mol   energy change +35.1 kcal/mol  ([1,5] hydrogen shift)